Computed reactions, easiest found (gas phase, electronic energies; reactants and products apart; closed-shell steps only)

# CCOC.CN(C)C

| product | reaction energy (kcal/mol) | barrier (kcal/mol) |
|---|---|---|
| CCCN(C)C.CO | -7.1 ± 0.6 | 97.7 ± 2.1 |

# CN(C)C.COCC(=O)O

| product | reaction energy (kcal/mol) | barrier (kcal/mol) |
|---|---|---|
| COCC(O)(O)CN(C)C | -4.8 ± 0.7 | 82.2 ± 0.7 |
| COCC(=O)CN(C)C.O | 9.2 ± 0.7 | 82.4 ± 0.7 |
| CO.COCC(=O)N(C)C | 4.6 ± 0.7 | 89.5 ± 0.7 |

# COCOC(C)=O.CP(C)C

| product | reaction energy (kcal/mol) | barrier (kcal/mol) |
|---|---|---|
| CC(=O)OCO.CCP(C)C | -12.2 ± 0.8 | 99.9 ± 0.8 |

# COCSC.CP(C)C

| product | reaction energy (kcal/mol) | barrier (kcal/mol) |
|---|---|---|
| COCCP(C)C.CS | 1.5 ± 0.6 | 88.8 ± 0.6 |
| CCP(C)C.CSCO | -8.8 ± 0.6 | 99.3 ± 2.1 |

# COCP(C)C.CP(C)C

| product | reaction energy (kcal/mol) | barrier (kcal/mol) |
|---|---|---|
| CCP(C)C.CP(C)CO | -7.9 ± 0.7 | 95.4 ± 0.7 |

# COCCOC.CP(C)C

| product | reaction energy (kcal/mol) | barrier (kcal/mol) |
|---|---|---|
| C.COCC(OC)P(C)C | -2.1 ± 0.7 | 105.6 ± 0.7 |
| C.COCCOCP(C)C | 0.1 ± 0.7 | 107.9 ± 0.7 |
| CC.COCCOP(C)C | -19.1 ± 0.7 | 123.9 ± 0.7 |

# COC.CP(C)C

| product | reaction energy (kcal/mol) | barrier (kcal/mol) |
|---|---|---|
| CCP(C)C.CO | -8.2 ± 0.5 | 96.5 ± 0.5 |
| C.COCP(C)C | -2.2 ± 0.5 | 103.5 ± 2.1 |

# C=CCOC.CP(C)C

| product | reaction energy (kcal/mol) | barrier (kcal/mol) |
|---|---|---|
| C.C=CC(OC)P(C)C | -2.3 ± 0.6 | 101.4 ± 0.7 |